Computed reactions and their energies (gas phase, electronic energies; products apart; ±2 kJ/mol)

reactant: C/C(=C/[S:2][NH2:3])[NH2:1]
product: CC(C=[S:2])=[NH:1].[NH3:3]
bonds: broken N1–H4, S2–N3; formed N3–H4
reaction energy: 40 kJ/mol

reactant: C/C(N)=[CH:1]/[S:2][NH2:3]
product: CC(N)=[C:1]=[S:2].[NH3:3]
bonds: broken C1–H4, S2–N3; formed N3–H4
reaction energy: 85 kJ/mol

reactant: C/C([NH2:1])=[CH:2]/SN
product: CC(=[NH:1])[CH2:2]SN
bonds: broken N1–H3; formed C2–H3
reaction energy: -3 kJ/mol


reactant: CC[CH2:1][C:2](C)(Br)[Br:3]
product: CC/[CH:1]=[C:2](\C)Br.[BrH:3]
bonds: broken C1–H4, C2–Br3; formed Br3–H4
reaction energy: 81 kJ/mol

reactant: CC[CH2:1][C:2](C)(Br)[Br:3]
product: CC/[CH:1]=[C:2](/C)Br.[BrH:3]
bonds: broken C1–H4, C2–Br3; formed Br3–H4
reaction energy: 75 kJ/mol

reactant: CCC[C:1](Br)([CH3:2])[Br:3]
product: CCC[C:1](Br)=[CH2:2].[BrH:3]
bonds: broken C1–Br3, C2–H4; formed Br3–H4
reaction energy: 84 kJ/mol

reactant: C[CH2:1][CH2:2][C:3](C)(Br)[Br:4]
product: C[CH2:1][C:3](C)(Br)[CH2:2][Br:4]
bonds: broken C1–C2, C3–Br4; formed C1–C3, C2–Br4
reaction energy: -18 kJ/mol


reactant: C/C(=N/C(C(=O)O)=[CH2:1])[OH:2]
product: CC(/N=C(/C(=O)O)[CH3:1])=[O:2]
bonds: broken O2–H3; formed C1–H3
reaction energy: -16 kJ/mol

reactant: C=C(/N=C(/C)[OH:1])[C:2](=O)[OH:3]
product: C=C1N=C(C)[O:1][C:2]1=O.[OH2:3]
bonds: broken O1–H4, C2–O3; formed O1–C2, O3–H4
reaction energy: 23 kJ/mol